Computed reactions, easiest found (electronic energies, gas phase; products apart; closed-shell steps only; from a machine-learned potential, ±0.7 kcal/mol)

product, barrier, reaction energy (kcal/mol)

**ONC[C@@H]1CC[C@H](Cl)CS1**
N=C[C@@H]1CC[C@H](Cl)CS1.O	64	-26